Isomers, calculated energies in kJ/mol (gas phase, no zero-point energy; best shapes found; machine-learned potential, ±3 kJ/mol)

CO[C@H]1OC[C@@H](C)[C@H]1Br < CO[C@@H]1[C@H](C)CO[C@H]1Br < CO/C(Br)=C\C(C)CO < CO[C@H](Br)[C@H]1OC[C@H]1C
0, 8, 62, 86